Computed reactions, easiest found (electronic energies, gas phase; reactants and products apart; closed-shell steps only)

reaction, barrier, reaction energy (kcal/mol)
O=C(O)C(S)SS -> OC1(O)SSC1S | 41.5 ± 0.5 | 19.5 ± 0.5
O=C(O)C(S)SS -> O=C(O)C=S.SS | 46.6 ± 0.5 | 25.4 ± 0.5
O=C(O)C(S)SS -> O.O=C1SSC1S | 49.0 ± 0.5 | 19.9 ± 0.5
O=C(O)C(S)SS -> O.O=C1SC1SS | 49.0 ± 0.5 | 33.4 ± 0.5
O=C(O)C(S)SS -> O=C=O.SS[CH-][SH2+] | 52.8 ± 0.5 | 46.8 ± 0.5
O=C(O)C(S)SS -> OC(O)=C(S)SS | 54.8 ± 0.5 | 12.7 ± 0.5
O=C(O)C(S)SS -> O=C=O.SCSS | 75.1 ± 0.5 | -7.2 ± 0.5
N[Si@H]1[C@H]2C[C@H]21.SC1CC=CO1 -> N[Si@H]1[C@H]2C[C@H]2[C@@H]2O[C@@H](S)C[C@@H]21 | 29.4 ± 0.8 | -61.1 ± 0.8
N[Si@H]1[C@H]2C[C@H]21.SC1CC=CO1 -> S[C@H]1CC[C@@H](N[Si@H]2[C@H]3C[C@H]32)O1 | 55.0 ± 0.8 | -17.9 ± 0.8
C=C(CCC)C(CC)C(S)S -> C=C(CCC)C(C=S)CC.S | 47.9 ± 0.8 | 17.7 ± 0.8
C=C(CCC)C(CC)C(S)S -> CCC[C@H]1CS[C@@H](S)[C@H]1CC | 62.1 ± 2.1 | -17.5 ± 0.8
C=C(CCC)C(CC)C(S)S -> CCC[C@H]1CS[C@@H](S)[C@@H]1CC | 65.0 ± 2.1 | -19.4 ± 0.8
CC(C)(F)C(N)N -> CC(C)(F)C=N.N | 55.4 ± 0.5 | 15.2 ± 0.5
CC(C)(F)C(N)N -> C=C(C)C(N)N.F | 56.9 ± 0.5 | 19.1 ± 0.5
CC(C)(F)C(N)N -> CC(C)=C(N)N.F | 63.6 ± 0.5 | 12.3 ± 0.5